Easiest reactions found, calculated (gas phase, no zero-point energy; ±0.3 kcal/mol)

Reactions of O=CC#CC=C1CC1

| product | barrier (kcal/mol) | reaction energy (kcal/mol) |
|---|---|---|
| C1=C=CC2(CC2)OC=1 | 51.4 | +41.7 |
| O=CC=C=CC1=CC1 | 59.9 | +9.5 |
| OC=C=C=C=C1CC1 | 67.1 | +23.2 |